Computed reactions and their energies (gas phase, electronic energies; from a machine-learned potential, ±0.4 kcal/mol)

OC#[C:1]/N=[CH:2]/Br → O[C][C:1]1=N[CH:2]1Br (ring closure (ring of 3)): formed C1-C2; energy change +33.3 kcal/mol

Br/C=N/C#[C:2][OH:1] → BrC=[N+]=C=[CH:2][O-:1] ([1,2] hydrogen shift): broken O1-H3; formed C2-H3; energy change -4.4 kcal/mol